Calculated reactions, lowest barriers found (gas phase, electronic energies; from a machine-learned potential, ±0.03 eV)

**C/N=C1/C(C)=CCC(C)=C1C**

| product | barrier (eV) | reaction energy (eV) | kind |
|---|---|---|---|
| C/N=C1/[C@]2(C)CC=C(C)[C@]12C | 2.32 | 1.02 |  |
| C=NC1=C(C)C(C)CC=C1C | 3.40 | 0.16 | [1,5] hydrogen shift |